[R]C1CO1 with silane: computed barriers for 11 substituents R (gas phase, no zero-point energy; relative to separate molecules; closed-shell steps only; lowest routes found; machine-learned potential)

R = chloromethyl: ClCC1CO1.[SiH4] → CC(CCl)O[SiH3]

barrier, reaction energy (kcal/mol)
chloromethyl: 55.2 ± 0.5, -66.8 ± 0.4
methoxy: 55.5 ± 0.4, -69.6 ± 0.4
H: 55.8 ± 0.3, -67.0 ± 0.3
4-methoxyphenyl: 56.0 ± 0.8, -65.2 ± 0.8
ethyl: 56.2 ± 0.4, -66.2 ± 0.4
2-furyl: 56.6 ± 0.6, -66.5 ± 0.6
aminomethyl: 56.8 ± 0.4, -65.7 ± 0.4
4-pyridyl: 56.9 ± 0.7, -65.2 ± 0.7
propynyl: 57.7 ± 0.5, -66.4 ± 0.5
cyano: 59.0 ± 0.5, -67.3 ± 0.4
phenyl: 60.6 ± 0.7, -65.1 ± 0.7